Calculated barriers (electronic energies, gas phase; relative to separate molecules; closed-shell steps only; from a machine-learned potential)

reactant: CC#CCC=N.CCSCN
product: CC[S+]1CNC(C)[C-]1CC=N
barrier: 3.72 ± 0.09 eV

reactant: C=C/C(O)=C(/C)C=N
product: CC1=CNCC=C1O
barrier: 1.00 ± 0.02 eV

reactant: C=C/C(O)=C(/C)C=N
product: C=C=C(O)/C(C)=C\N
barrier: 1.57 ± 0.02 eV

reactant: C=C/C(O)=C(/C)C=N
product: CC1=CNC(C)C1=O
barrier: 1.68 ± 0.02 eV

reactant: C=C/C(O)=C(/C)C=N
product: C/C=C(/O)C(C)=C=N
barrier: 1.80 ± 0.03 eV

reactant: C=C/C(O)=C(/C)C=N
product: CC1=C(O)C(C)N=C1
barrier: 2.52 ± 0.02 eV

reactant: C=C/C(O)=C(/C)C=N
product: C=CC(=O)/C(C)=C/N
barrier: 2.98 ± 0.02 eV

reactant: C=C/C(O)=C(/C)C=N
product: C=C(C=N)/C(O)=C\C
barrier: 3.11 ± 0.09 eV

reactant: C=CC[C@@H](O)[C@@H](C)Cl
product: C=CC.CC(Cl)C=O
barrier: 1.98 ± 0.02 eV

reactant: C=CC[C@@H](O)[C@@H](C)Cl
product: C=CCC(O)C=C.Cl
barrier: 2.31 ± 0.02 eV

reactant: C=CC[C@@H](O)[C@@H](C)Cl
product: C=CCC(C)C=O.Cl
barrier: 2.52 ± 0.02 eV

reactant: C=CC[C@@H](O)[C@@H](C)Cl
product: C=CC/C(O)=C\C.Cl
barrier: 2.60 ± 0.02 eV

reactant: C=CC[C@@H](O)[C@@H](C)Cl
product: C=C/C=C\C(C)Cl.O
barrier: 3.13 ± 0.02 eV

reactant: C=CC[C@@H](O)[C@@H](C)Cl
product: C[C@@H](Cl)[C@H]1CCCO1
barrier: 3.32 ± 0.02 eV

reactant: C=CC[C@@H](O)[C@@H](C)Cl
product: C=CCC=O.CCCl
barrier: 4.06 ± 0.02 eV

reactant: CCN1CC=CB1C
product: CC[N+]1=CCC=[B-]1C
barrier: 2.07 ± 0.02 eV

reactant: CCN1CC=CB1C
product: CC[N+]1=CC=C[BH-]1C
barrier: 3.67 ± 0.02 eV

reactant: CCN1CC=CB1C
product: CB1C=CC=N1.CC
barrier: 5.19 ± 0.09 eV

reactant: C#COCN=O.O=C=C1SC1Br
product: O=C=C([S-])C(Br)C=C=[O+]CN=O
barrier: 1.24 ± 0.09 eV

reactant: CC(C)C1(Cl)CN1C
product: CC(C)=C1CN1C.Cl
barrier: 1.63 ± 0.02 eV

reactant: CC(C)C1(Cl)CN1C
product: [CH2-]/[N+](C)=C(/Cl)C(C)C
barrier: 1.79 ± 0.03 eV

reactant: CC(C)C1(Cl)CN1C
product: C/N=C(\CCl)C(C)C
barrier: 2.19 ± 0.09 eV

reactant: CC(C)C1(Cl)CN1C
product: C/N=C/C(Cl)C(C)C
barrier: 2.54 ± 0.09 eV

reactant: CC(C)C1(Cl)CN1C
product: C=NCC(Cl)C(C)C
barrier: 2.63 ± 0.09 eV

reactant: CC(C)C1(Cl)CN1C
product: C=NC(C)(Cl)C(C)C
barrier: 2.72 ± 0.09 eV

reactant: CC(C)C1(Cl)CN1C
product: CNCC(Cl)=C(C)C
barrier: 2.99 ± 0.02 eV

reactant: CC(C)C1(Cl)CN1C
product: CC(C)=C1C[NH+]1C.[Cl-]
barrier: 3.02 ± 0.02 eV

reactant: CC(C)C1(Cl)CN1C
product: C/N=C(\Cl)CC(C)C
barrier: 3.08 ± 0.09 eV